Calculated reaction energies (gas phase, no zero-point energy; relative to separate molecules; products apart, ions in contact; closed-shell steps only; ±0.8 kcal/mol)

reaction, reaction energy (kcal/mol)
C=C(Br)C(O)F.C[C@H]1N[C@H]1F >> C=C(C(O)F)[NH+]1C(C)C1F.[Br-]  +6
CCC(S)/C=C(/C)CN >> CC[C@H]1S[C@@H]1[C@@H](C)CN  -5
CCC(S)/C=C(/C)CN >> C/C=C/C(S)CC.C=N  +23
CC(=N)NC=O.N/C=C(\F)PF >> CC(=N)N[C@H](O)[C@@](F)(C=N)PF  -2
CC(=N)NC=O.N/C=C(\F)PF >> C=C(NC=O)N[C@H](N)[C@@H](F)PF  -4
CC(=N)NC=O.N/C=C(\F)PF >> CC(=N)N[C@H](O)[C@@H](N)/C(F)=P/F  -3
CNCCC(C)C=C=C=C[SiH3] >> C=NC.CC(C)C=C=C=C[SiH3]  +18